Computed reactions, easiest found (gas phase, no zero-point energy; relative to the pair in contact; products in contact)

Reactions of C[S-].O=C/C=C/CCl
  C=CC(C=O)SC.[Cl-]   barrier 5.3 ± 0.6 kcal/mol   ΔE -24.8 ± 0.6 kcal/mol
  CS.[O-]/C=C\C=C/Cl   barrier 10.3 ± 0.6 kcal/mol   ΔE +0.6 ± 0.6 kcal/mol

---

Reactions of C#CC/C=C/C=O.[C-]#N
  C#CCC(C#N)/C=C/[O-]   barrier 8.6 ± 0.6 kcal/mol   ΔE -10.2 ± 0.6 kcal/mol
  N#C/C=[C-]\C/C=C/C=O   barrier 16.6 ± 0.6 kcal/mol   ΔE -6.8 ± 0.6 kcal/mol
  [CH-]=C(C#N)C/C=C/C=O   barrier 18.5 ± 0.6 kcal/mol   ΔE -4.5 ± 0.6 kcal/mol

---

Reactions of C=[NH2+].NCOc1ccccc1
  C=N.[NH3+]COc1ccccc1   barrier 1.8 ± 0.8 kcal/mol   ΔE +0.2 ± 0.8 kcal/mol

---

Reactions of CC#[O+].O=C/C=C/C(F)F
  CC(=[OH+])C(C=C=O)C(F)F   barrier 36.7 ± 0.7 kcal/mol   ΔE -14.4 ± 0.7 kcal/mol

---

Reactions of O=C/C=C/CCl.[N-]=[N+]=[N-]
  O=C[C@H]1N=N[N-][C@@H]1CCl   barrier 14.1 ± 0.7 kcal/mol   ΔE -2.4 ± 0.7 kcal/mol
  C=CC(C=O)N=[N+]=[N-].[Cl-]   barrier 17.8 ± 0.6 kcal/mol   ΔE -6.5 ± 0.6 kcal/mol
  ClC/C=C/C1N=N[N-]O1   barrier 33.3 ± 0.7 kcal/mol   ΔE +29.6 ± 0.7 kcal/mol

---

Reactions of O=C/C=C/c1cccs1.[F-]
  [O-]C(F)/C=C/c1cccs1   barrier 12.1 ± 0.7 kcal/mol   ΔE +7.3 ± 0.7 kcal/mol
  [O-]/C=C/C=C1\SC=CC1F   barrier 14.4 ± 0.7 kcal/mol   ΔE +9.7 ± 0.7 kcal/mol
  F.O=CC=C=C=C/C=C\[S-]   barrier 31.2 ± 0.8 kcal/mol   ΔE +28.6 ± 0.7 kcal/mol

---

Reactions of NCF.[NH4+]
  N.[NH3+]CF   barrier 1.3 ± 0.3 kcal/mol   ΔE -0.3 ± 0.3 kcal/mol

---

Reactions of NCc1ccc(C(F)(F)F)cc1.[NH4+]
  N.[NH3+]Cc1ccc(C(F)(F)F)cc1   barrier 0.7 ± 0.9 kcal/mol   ΔE -3.2 ± 0.9 kcal/mol
  F.N.NCc1ccc([C+](F)F)cc1   barrier 34.1 ± 0.9 kcal/mol   ΔE +30.3 ± 1.0 kcal/mol
  NC[C@H]1C=CC(C(F)(F)F)=C[C@@H]1[NH3+]   barrier 55.7 ± 0.9 kcal/mol   ΔE +31.4 ± 0.9 kcal/mol